Isomers, calculated energies in kJ/mol (electronic energies, gas phase; best shapes found; from a machine-learned potential, ±3 kJ/mol)

| isomer | energy |
|---|---|
| CC/C=C(\C=O)SCN | 0 |
| C=CC(C)(C=O)SCN | 11 |
| CO/C=C1/SCNC1C | 25 |
| C=C/C(=C\OC)SCN | 69 |
| COC1CC=C1SCN | 121 |

| isomer | energy |
|---|---|
| CN[C@@H](C)[C@@](N)(Cl)C=O | 0 |
| CCN(C)C(O)C(=N)Cl | 23 |
| C[C@@H]1N(C)[C@@H](O)[C@]1(N)Cl | 27 |
| CC([C-]([NH3+])Cl)N(C)C=O | 147 |

| isomer | energy |
|---|---|
| NCCC(=O)[O-] | 0 |
| NC/C=C(\[O-])O | 99 |
| [O-]C1(O)CCN1 | 185 |

| isomer | energy |
|---|---|
| CCC(C)=C=CC(=S)CCl | 0 |
| C=C(C=C=C(Cl)CC)SC | 30 |
| CCC#C/C=C(/CCl)SC | 31 |
| CCC=C=C/C(=C/Cl)SC | 42 |

| isomer | energy |
|---|---|
| CCC(C)(C)CC(C)=O | 0 |
| CCC(C)(C)/C=C(/C)O | 48 |
| CCC(C)(C)[C@@H]1O[C@H]1C | 96 |

| isomer | energy |
|---|---|
| CCC1(CN)CS1 | 0 |
| C/C=C(/CN)CS | 22 |
| CCC1(CS)CN1 | 60 |